Lowest calculated barriers found (gas phase, electronic energies; reactants and products apart; closed-shell steps only; ±0.8 kcal/mol)

CC(C)(N)[SiH3].CNC1CNC1

| product | barrier (kcal/mol) | reaction energy (kcal/mol) | kind |
|---|---|---|---|
| C.CC(C)(N)[SiH2]NC1CNC1 | 78.7 | -32.2 |  |